Calculated reactions, lowest barriers found (electronic energies, gas phase; products apart; closed-shell steps only; machine-learned potential)

reaction, barrier, reaction energy (kJ/mol)
N/N=C(Br)/C(O)=C/CF >> C=CC(=O)/C(Br)=N/N.F  128 ± 3  18 ± 3
C/C=C\OC(=S)CO >> C/C=C\SC(=O)CO  187 ± 2  -50 ± 2
C/C=C\OC(=S)CO >> C=C[C@H]1O[C@]1(S)CO  196 ± 2  75 ± 2
C/C=C\OC(=S)CO >> CC(C=O)C(=S)CO  237 ± 2  -19 ± 2
C/C=C\OC(=S)CO >> C/C=C\OC1(S)CO1  245 ± 2  104 ± 2
C/C=C\OC(=S)CO >> CCC1OCC(=S)O1  259 ± 2  -60 ± 2
C/C=C\OC(=S)CO >> C/C=C\O/C(S)=C\O  262 ± 2  48 ± 2
CCOC(=O)C(C)(S)C=N >> CC1(C=N)SC1=O.CCO  191 ± 3  139 ± 3
CCOC(=O)C(C)(S)C=N >> CCO[C@]1(O)N=C[C@@]1(C)S  296 ± 3  111 ± 3
CCOC(=O)C(C)(S)C=N >> CCOC(=O)[C@]1(C)S[C@H]1N  298 ± 3  -16 ± 3
CCOC(=O)C(C)(S)C=N >> CCO[C@]1(O)S[C@]1(C)C=N  355 ± 3  87 ± 3
CCOC(=O)C(C)(S)C=N >> CC(=S)C=N.CCOC=O  377 ± 3  85 ± 3
CC[C@H]1[C@@H](C)[C@H]1OC >> CC/C=C(/C)COC  281 ± 2  -32 ± 1
CC[C@H]1[C@@H](C)[C@H]1OC >> C=CC(CCC)OC  311 ± 9  -30 ± 1
CC[C@H]1[C@@H](C)[C@H]1OC >> C=CC([CH-][OH+]C)CC  317 ± 1  300 ± 1